Calculated relative energies of isomers, kcal/mol (electronic energies, gas phase; best shapes found; from a machine-learned potential, ±0.6 kcal/mol)

CS(=O)(=O)CC(O)CN  0
CS(=O)(O)=CC(O)CN  46
C=S(=O)(O)CC(O)CN  49

C/N=C(\C)C(=N)CNC  0
C=C(NC)C(=N)CNC  1
C/N=C1\CC1(N)CNC  29
C=C([N-]C)C(=[NH2+])CNC  32
C[N-]C1=CC1([NH3+])CNC  73